Calculated reaction energies (electronic energies, gas phase; relative to separate molecules; products apart, ions in contact; closed-shell steps only)

Start: O=C(O)CC[S-]

| product | reaction energy (kcal/mol) |
|---|---|
| [O-]/C(O)=C\CS | +27.5 ± 0.4 |
| O.[O-]C1=CCS1 | +32.3 ± 0.4 |
| C1CS1.O=[C-]O | +65.0 ± 0.4 |
| C=C.[O-]C(O)=S | +20.3 ± 0.4 |

---

Start: C[C@H]1CN=C1[C@H](N)F

| product | reaction energy (kcal/mol) |
|---|---|
| C=N/C(=C/C)C(N)F | -2.5 ± 0.6 |
| CC1CN=C1C=N.F | +12.5 ± 0.6 |
| C=CC.N#CC(N)F | +4.5 ± 0.6 |
| CC1CN/C1=C(\N)F | +7.8 ± 0.6 |

---

Start: CN1N=NO1.N#CC(=S)CF

| product | reaction energy (kcal/mol) |
|---|---|
| N=C=C(CF)SCN1N=NO1 | -3.1 ± 0.8 |

---

Start: C=C/C(C)=C/Cl

| product | reaction energy (kcal/mol) |
|---|---|
| CC1=CCC1Cl | +7.6 ± 0.4 |

---

Start: C[C@]1(C(=O)P)C[C@@H](F)O1

| product | reaction energy (kcal/mol) |
|---|---|
| C[C@]1(C(O)=P)C[C@@H](F)O1 | +6.5 ± 0.6 |
| C[C@@]1(P)O[C@H](F)CC1=O | -18.0 ± 0.7 |
| C=C(C)C(=O)P.O=CF | +1.5 ± 0.6 |
| CC1(C(=O)P)C=CO1.F | +26.5 ± 0.6 |
| C[C@]1([C@@H]2OP2)C[C@@H](F)O1 | +7.3 ± 0.6 |
| C[C@@H]1C[C@@H](F)O1.O=C=P | +13.0 ± 0.6 |

---

Start: N#CC[S-]

| product | reaction energy (kcal/mol) |
|---|---|
| N#C[CH-]S | +21.1 ± 0.3 |
| C=S.[C-]#N | +37.3 ± 0.3 |
| C=C=N[S-] | +35.1 ± 0.3 |